Loss of methane, calculated barrier and reaction energy (gas phase, electronic energies; products apart, ions in contact; closed-shell steps only)

(barrier, reaction energy; eV)
[BH3-][O+](C)C(=O)COC(=O)OC → BOC(=O)COC(=O)OC.C: 2.48 ± 0.03, -1.79 ± 0.03
C/C([SiH3])=C(/C)C(C)O → C.C=C([SiH3])/C(C)=C/O: 3.21 ± 0.02, 0.74 ± 0.02
CC(=O)/[NH+]=C/CC#N → C.N#CC/C=N/C#[O+]: 3.55 ± 0.02, 1.84 ± 0.02
CC/N=C(\CCl)OC(=O)OC → C.C=N/C(=C\Cl)OC(=O)OC: 3.65 ± 0.03, 1.11 ± 0.03
CC(=O)N/C=C/[N+](C)(C)C(C)=O → C.CC(=O)[N+](C)(C)/C=C/N=C=O: 3.71 ± 0.04, 1.12 ± 0.04
C[C@@H](N)[C@@H](O)[C@H](O)PN → C.N=C[C@@H](O)[C@H](O)PN: 3.78 ± 0.09, 0.86 ± 0.03
CC(=O)Nc1nccc(CCl)n1 → C.O=C=Nc1nccc(CCl)n1: 3.80 ± 0.04, 0.76 ± 0.04
COCc1ncccn1 → C.O=Cc1ncccn1: 3.83 ± 0.09, 0.00 ± 0.03
COC(C)(O)SN → C.COC(=O)SN: 3.86 ± 0.02, -0.31 ± 0.02
COCc1ccncn1 → C.O=Cc1ccncn1: 3.87 ± 0.09, -0.01 ± 0.03
C[C@@H](F)C[C@](C)(N)F → C.CC(F)CC(=N)F: 4.30 ± 0.09, 0.80 ± 0.02
C=CS/N=C(\C)NC → C.C=CSN=C=NC: 4.31 ± 0.03, 1.17 ± 0.02
C=C(C)OC1(CC)NNCO1 → C.C#COC1(CC)NNCO1: 5.41 ± 0.03, 1.92 ± 0.03